Easiest reactions found, calculated (gas phase, no zero-point energy; products apart; machine-learned potential, ±3 kJ/mol)

From N[C@@H](Cl)[C@]12CN[C@H](C1)C2

| product | barrier (kJ/mol) | reaction energy (kJ/mol) |
|---|---|---|
| Cl.N=C[C@]12CN[C@H](C1)C2 | 111 | +79 |
| N[C@@H](Cl)[C@@]12[CH-][C@@H](C1)[NH2+]C2 | 335 | +283 |
| C[C@@]1([C@@H](N)Cl)CC=NC1 | 375 | -90 |